O=C/C=C/C1CCC1 with 10 partners: lowest calculated barriers found (gas phase, electronic energies; relative to separate molecules; ±0.03 eV)

silane: [SiH3]OC/C=C/C1CCC1, barrier 1.68 eV, ΔE -1.57 eV
trimethylamine: CN(C)CC(/C=C\O)C1CCC1, barrier 1.87 eV, ΔE -0.43 eV
methylamine: CNC(O)/C=C/C1CCC1, barrier 1.34 eV, ΔE -0.39 eV
ammonia: NC(/C=C\O)C1CCC1, barrier 0.86 eV, ΔE -0.34 eV
hydrogen sulfide: O/C=C\C(S)C1CCC1, barrier 0.91 eV, ΔE -0.48 eV
phenol: O=C[C@@H]1[C@H]2C=C[C@](O)(C=C2)[C@H]1C1CCC1, barrier 1.62 eV, ΔE 0.34 eV
1,3-butadiene: C1=CCC(/C=C/C2CCC2)OC1, barrier 1.30 eV, ΔE -0.86 eV
formonitrile oxide: O=C[C@@H]1C=NO[C@H]1C1CCC1, barrier 0.58 eV, ΔE -1.77 eV
phosphaethene: C1=CC(C2CCC2)CPO1, barrier 0.68 eV, ΔE -1.91 eV
dimethylborane: CB(C)C(C=O)CC1CCC1, barrier 0.07 eV, ΔE -1.27 eV